Calculated reaction path (electronic energies, gas phase; machine-learned potential, ±0.6 kcal/mol)

C=C/N=C1\BOC1(C)F → C=C/N=C(\BF)C(C)=O

Start (Å)
C 1.97 -1.91 -0.56
C 0.79 -1.83 -1.18
N -0.07 -0.72 -1.11
C -0.40 -0.30 0.03
B -0.31 -0.46 1.61
O -1.05 0.68 1.79
C -1.23 0.93 0.37
C -0.77 2.30 -0.03
F -2.55 0.78 0.08
H 2.62 -2.75 -0.71
H 2.32 -1.10 0.07
H 0.47 -2.60 -1.87
H 0.14 -1.14 2.47
H 0.28 2.43 0.23
H -0.89 2.40 -1.11
H -1.37 3.05 0.48

Saddle point (Å), 32.9 kcal/mol above the start
C 2.06 -2.11 -0.24
C 1.19 -1.69 -1.16
N 0.52 -0.46 -1.11
C -0.08 -0.17 -0.04
B -0.57 -0.39 1.46
O -0.36 1.06 1.66
C -0.76 1.11 0.38
C -1.21 2.34 -0.28
F -2.12 0.13 0.72
H 2.59 -3.04 -0.37
H 2.28 -1.51 0.63
H 1.02 -2.25 -2.07
H -0.71 -1.19 2.32
H -0.32 2.94 -0.49
H -1.69 2.10 -1.22
H -1.88 2.90 0.37

Product (Å), -19.6 kcal/mol from the start
C 1.22 -2.32 -0.32
C 0.39 -1.62 -1.10
N 0.11 -0.25 -0.92
C -0.31 0.10 0.24
B -0.65 -0.84 1.48
O -1.09 1.80 1.58
C -0.57 1.55 0.51
C -0.21 2.58 -0.51
F -1.74 -1.58 1.41
H 1.43 -3.36 -0.54
H 1.73 -1.86 0.51
H -0.05 -2.05 -1.99
H 0.00 -0.87 2.47
H 0.88 2.66 -0.58
H -0.57 2.29 -1.49
H -0.62 3.54 -0.21

Changing bonds at start, saddle and product (Å; atoms numbered as listed): B5–O6 1.37, 1.48, 2.67; C7–F9 1.36, 1.71, 3.46; B5–F9 2.98, 1.80, 1.32


CC1=C(N)C(N)(N)CC1 → CC1=CCC(N)=C1N.N (loss of ammonia)

Start (Å)
C 1.12 0.64 2.30
C 0.67 0.38 0.91
C -0.52 -0.08 0.50
N -1.63 -0.49 1.25
C -0.55 -0.33 -0.99
N -0.32 -1.75 -1.32
N -1.82 0.12 -1.56
C 0.63 0.51 -1.48
C 1.59 0.57 -0.28
H 1.61 1.61 2.38
H 1.85 -0.11 2.63
H 0.29 0.63 3.01
H -1.54 -0.28 2.24
H -2.48 -0.06 0.90
H -0.94 -2.32 -0.76
H 0.62 -2.01 -1.03
H -2.52 -0.59 -1.39
H -1.72 0.15 -2.57
H 0.26 1.51 -1.70
H 1.07 0.09 -2.38
H 2.12 1.52 -0.23
H 2.35 -0.22 -0.33

Saddle point (Å), 63.0 kcal/mol above the start
C 0.88 0.70 2.29
C 0.43 0.65 0.87
C -0.81 0.21 0.44
N -1.87 -0.34 1.20
C -0.78 0.12 -0.96
N 0.81 -1.77 -1.27
N -1.74 -0.45 -1.71
C 0.37 0.90 -1.46
C 1.31 0.71 -0.27
H 1.67 1.43 2.43
H 1.28 -0.28 2.59
H 0.06 0.94 2.96
H -1.64 -0.44 2.17
H -2.72 0.19 1.11
H 0.32 -2.31 -0.55
H 1.75 -2.18 -1.27
H -2.32 -1.10 -1.20
H -1.38 -0.84 -2.58
H 0.09 1.96 -1.55
H 0.76 0.53 -2.41
H 2.21 1.32 -0.20
H 1.48 -0.47 -0.51

Product (Å), 10.1 kcal/mol from the start
C 0.91 0.78 2.31
C 0.48 0.77 0.88
C -0.78 0.18 0.42
N -1.73 -0.50 1.23
C -0.88 0.32 -0.91
N 1.13 -2.19 -1.22
N -1.94 -0.09 -1.72
C 0.31 1.06 -1.43
C 1.13 1.28 -0.19
H 1.87 1.28 2.42
H 1.01 -0.23 2.70
H 0.18 1.30 2.93
H -1.40 -0.61 2.18
H -2.62 -0.02 1.26
H 0.36 -2.70 -0.81
H 1.95 -2.79 -1.16
H -2.47 -0.84 -1.29
H -1.64 -0.37 -2.64
H 0.03 2.01 -1.89
H 0.85 0.47 -2.18
H 2.09 1.79 -0.17
H 1.30 -1.40 -0.61

Changing bonds at start, saddle and product (Å; atoms numbered as listed): C5–N6 1.47, 2.50, 3.23; C9–H22 1.10, 1.22, 2.72; N6–H22 3.24, 1.65, 1.01